[1,2] shift of a group, calculated barrier (gas phase, electronic energies; closed-shell steps only)

barrier in kcal/mol
FC1=[S+][C-]=CC1Cl>>FC1(Cl)C=C[C]S1  12.5 ± 0.5
NC1([O-])C=CC(=O)C=C1c1ccc(F)cc1>>NC1(c2ccc(F)cc2)C=C([O-])C=CC1=O  18.8 ± 1.1
COC(N)([O-])/C=C/C(F)(F)F>>COC(=O)C(N)[CH-]C(F)(F)F  21.1 ± 0.8
C/N=C1\C(F)=CC1(C)N=O>>C/N=C1\C(F)=CC(C)=[N+]1[O-]  25.6 ± 0.7
C[C@@H]1[C@@H]2[C@@H](N=O)S[C@@]21C>>C[C@@H]1[C@@H]2C=[N+]([O-])S[C@]12C  29.2 ± 2.1
COC1(Cl)CS1>>CO[C-]1C[S+]1Cl  45.5 ± 0.4
COC#CC(F)(Cl)Br>>CO[C]/C(Br)=C(/F)Cl  46.2 ± 0.6
COC#CC(F)(Cl)Br>>CO[C]/C(Cl)=C(/F)Br  51.1 ± 0.6
CC(=N)S/C(C)=C1/CS1>>CC(=N)C(C)([S-])C1=[S+]C1  55.5 ± 2.1
FCC1CSCNO1>>[O-][NH+]1CSCC1CF  56.3 ± 2.1
C=C1C(C)NOC1(C)C>>C=C1C(C)[NH+]([O-])C1(C)C  60.8 ± 2.1
N#[N+][N](C[N+](=O)[O-])[Al-]([Cl])([Cl])[Cl]>>N#[N+][N](CON=O)[Al-]([Cl])([Cl])[Cl]  62.3 ± 0.8